Ring closure (ring of 6), calculated (gas phase, electronic energies; closed-shell steps only)

(reaction energy, barrier; eV)
C#C/N=C\C=C\C>>CC1C=C=NC=C1  0.30 ± 0.02  1.58 ± 0.02
C=C(C)C#C/C(C)=C\N>>CC1=C=C=C(C)C(N)C1  1.69 ± 0.03  4.00 ± 0.09
C=NC(=C\N=C=CC)/C=N/C>>C/C=C1\CN=C(/C=N/C)C=N1  -1.44 ± 0.03  0.73 ± 0.04
C=CC(=C=C=O)C(N)=O>>NC(=O)C1=CCOC#C1  2.52 ± 0.03  2.91 ± 0.03